Computed reactant, transition state and product (gas phase, no zero-point energy; ±0.6 kcal/mol)

CC1=CC(C)(C#N)OC1 → C#N.Cc1coc(C)c1 (loss of hydrogen cyanide)

Reactant (Å):
C -1.480 1.907 0.942
C -0.515 0.919 0.387
C -0.565 -0.409 0.423
C 0.655 -0.987 -0.248
C 0.359 -2.008 -1.333
C 1.546 -1.600 0.776
N 2.222 -2.087 1.578
O 1.307 0.135 -0.827
C 0.751 1.338 -0.300
H -2.326 1.409 1.411
H -1.856 2.562 0.155
H -0.997 2.540 1.685
H -1.322 -1.026 0.880
H 1.284 -2.306 -1.824
H -0.306 -1.553 -2.063
H -0.115 -2.890 -0.906
H 1.448 1.807 0.402
H 0.579 2.027 -1.129

Transition state (Å), 46.5 kcal/mol above it:
C -1.456 1.949 0.989
C -0.680 0.978 0.173
C -0.832 -0.374 0.075
C 0.280 -0.855 -0.679
C 0.521 -2.217 -1.211
C 1.669 -0.674 0.957
N 2.265 -1.360 1.688
O 0.860 0.171 -1.303
C 0.592 1.253 -0.456
H -2.348 1.483 1.399
H -1.752 2.814 0.397
H -0.850 2.310 1.821
H -1.559 -0.998 0.569
H 1.558 -2.318 -1.518
H -0.130 -2.396 -2.066
H 0.308 -2.951 -0.439
H 1.329 0.755 0.472
H 0.896 2.206 -0.860

Product (Å), at 1.8 kcal/mol:
C -1.515 1.963 0.994
C -0.770 0.993 0.142
C -0.839 -0.442 0.191
C 0.002 -0.915 -0.762
C 0.411 -2.276 -1.180
C 2.391 -0.269 1.157
N 3.145 -1.090 1.460
O 0.593 0.126 -1.415
C 0.112 1.272 -0.851
H -2.591 1.842 0.876
H -1.260 2.988 0.729
H -1.283 1.818 2.049
H -1.427 -1.042 0.865
H 1.467 -2.440 -0.969
H 0.249 -2.422 -2.247
H -0.170 -3.014 -0.633
H 1.689 0.487 0.873
H 0.469 2.194 -1.273

Bond lengths, start to saddle to product (Å; atoms in order): C4–C6 1.49, 2.15, 3.13; C9–H17 1.10, 1.29, 2.46; C6–H17 3.43, 1.55, 1.07


NCCO/C(Cl)=N\F → Cl.F/N=C1/NCCO1 (loss of hydrogen chloride)

Reactant (Å):
N 0.477 -0.960 -1.127
C 1.209 0.229 -0.718
C 0.651 0.737 0.591
O -0.711 1.190 0.402
C -1.686 0.297 0.408
Cl -2.747 0.378 -0.935
N -2.038 -0.550 1.302
F -1.153 -0.429 2.400
H 0.638 -1.178 -2.098
H 0.754 -1.767 -0.583
H 2.287 0.078 -0.587
H 1.073 0.996 -1.478
H 0.683 -0.025 1.362
H 1.183 1.619 0.934

Transition state (Å), 31.2 kcal/mol above it:
N 0.073 -0.706 -0.909
C 1.236 0.125 -0.531
C 0.719 0.967 0.646
O -0.660 1.150 0.349
C -1.160 -0.085 0.095
Cl -2.496 0.112 -1.238
N -1.370 -0.997 1.034
F -1.264 -0.311 2.297
H -0.187 -0.634 -1.886
H 0.137 -1.676 -0.617
H 2.092 -0.489 -0.269
H 1.487 0.759 -1.375
H 0.832 0.454 1.598
H 1.180 1.948 0.682

Product (Å), at -12.6 kcal/mol:
N 0.002 -0.777 -0.356
C 1.074 0.198 -0.595
C 1.046 1.049 0.674
O -0.250 0.799 1.249
C -0.694 -0.370 0.784
Cl -1.668 0.068 -2.962
N -1.664 -1.067 1.240
F -2.132 -0.441 2.408
H -1.154 -0.445 -1.889
H 0.265 -1.749 -0.343
H 2.030 -0.296 -0.740
H 0.841 0.787 -1.479
H 1.801 0.745 1.396
H 1.120 2.114 0.486

Bond lengths, start to saddle to product (Å; atoms in order): N1–H9 1.01, 1.01, 1.95; C5–Cl6 1.71, 1.90, 3.90; N1–C5 2.93, 1.71, 1.40; Cl6–H9 3.90, 2.51, 1.30


CC(N=O)SC1=NN1 → C/C(N=O)=[S+]/C(=N)[NH-]

Reactant (Å):
C -0.558 -0.675 -1.956
C 0.162 -0.136 -0.733
N 1.529 -0.779 -0.709
O 1.815 -1.351 0.300
S -0.835 -0.405 0.745
C 0.012 0.650 1.791
N 0.971 1.452 1.842
N -0.056 1.045 3.133
H 0.075 -0.540 -2.831
H -0.763 -1.739 -1.841
H -1.495 -0.150 -2.109
H 0.373 0.930 -0.836
H -0.703 1.835 3.183

Transition state (Å), 27.5 kcal/mol above it:
C -0.472 -0.230 -1.798
C 0.254 -0.535 -0.522
N 1.493 -1.293 -0.730
O 2.043 -1.688 0.263
S -0.706 -0.954 0.921
C -0.122 0.572 1.629
N 0.680 1.304 0.960
N -0.360 1.067 2.858
H 0.241 0.059 -2.568
H -1.019 -1.109 -2.142
H -1.184 0.574 -1.639
H 0.783 0.609 -0.076
H -1.102 1.766 2.823

Product (Å), at -14.6 kcal/mol:
C -0.668 -0.733 -2.029
C 0.062 -0.670 -0.728
N 1.348 -0.739 -0.715
O 2.190 -0.736 0.173
S -0.870 -0.633 0.771
C -0.100 0.690 1.690
N 0.808 1.536 1.271
N -0.599 0.753 2.928
H 0.035 -0.881 -2.844
H -1.379 -1.559 -2.024
H -1.229 0.185 -2.196
H 1.047 1.399 0.291
H -0.116 1.529 3.390

Changing bonds at start, saddle and product (Å; atoms numbered as listed): C2–H12 1.09, 1.34, 2.51; N7–N8 1.70, 2.18, 2.31; N7–H12 2.79, 1.25, 1.02